Ring opening, calculated reaction energy and barrier (gas phase, no zero-point energy; machine-learned potential)

reaction energy, barrier in kcal/mol
- CCC1=COC1N=O → CC/C(C=O)=C\N=O: -28.6 ± 2.1, 30.2 ± 2.1
- NC1(O)C=C(Cl)C1 → C=C(Cl)/C=C(\N)O: -13.7 ± 0.5, 34.0 ± 0.5
- CC1SC=C1Cl → C/C=C(\Cl)C=S: -3.6 ± 0.5, 26.0 ± 0.4
- CN1C(=N)NC1F → C/N=C([NH-])/[NH+]=C/F: +32.2 ± 0.5, 50.0 ± 0.5
- N#C[CH-]C1CCC1 → [CH2-]CC/C=C\C#N: +24.4 ± 0.5, 31.6 ± 2.1